Computed activation energies (electronic energies, gas phase; relative to separate molecules; closed-shell steps only; from a machine-learned potential)

Reactant: CC([O-])(C#N)CC#N
Product: CC(=O)CC#N.[C-]#N
Barrier: 33 ± 2 kJ/mol

Reactant: CC([O-])(C#N)CC#N
Product: CC(O)(C#N)[CH-]C#N
Barrier: 121 ± 2 kJ/mol

Reactant: CC([O-])(C#N)CC#N
Product: CC1(C#N)CO1.[C-]#N
Barrier: 182 ± 2 kJ/mol

Reactant: CC([O-])(C#N)CC#N
Product: [CH2-]C(O)(C#N)CC#N
Barrier: 187 ± 2 kJ/mol

Reactant: C=C1SC1=O
Product: C=C=S.[C-]#[O+]
Barrier: 77 ± 1 kJ/mol

Reactant: C=C1SC1=O
Product: O=C1CC1=S
Barrier: 131 ± 2 kJ/mol

Reactant: C=C1SC1=O
Product: C=C1OC1=S
Barrier: 177 ± 1 kJ/mol

Reactant: C=C1SC1=O
Product: C#CC(=O)S
Barrier: 272 ± 8 kJ/mol

Reactant: C=C1SC1=O
Product: C#CC(O)=S
Barrier: 301 ± 2 kJ/mol

Reactant: COC[O+]1CC1C(C)C
Product: C[CH+]C(C)COCOC
Barrier: 67 ± 2 kJ/mol

Reactant: COC[O+]1CC1C(C)C
Product: COCOCC[C+](C)C
Barrier: 82 ± 2 kJ/mol

Reactant: COC[O+]1CC1C(C)C
Product: CC(C)C1C[O+](C)CO1
Barrier: 120 ± 2 kJ/mol

Reactant: COC[O+]1CC1C(C)C
Product: COC/[O+]=C(\C)C(C)C
Barrier: 153 ± 2 kJ/mol

Reactant: COC[O+]1CC1C(C)C
Product: COC/[O+]=C\CC(C)C
Barrier: 185 ± 2 kJ/mol

Reactant: COC[O+]1CC1C(C)C
Product: C=O.C=[O+]C(C)C(C)C
Barrier: 186 ± 2 kJ/mol

Reactant: COC[O+]1CC1C(C)C
Product: C=O.CC(C)C1C[O+]1C
Barrier: 262 ± 2 kJ/mol

Reactant: COC[O+]1CC1C(C)C
Product: C.CC(C)C1C[O+]1C=O
Barrier: 355 ± 2 kJ/mol

Reactant: CNOC(C)(C)N=N
Product: C[N-]OC(C)(C)N=[NH2+]
Barrier: 164 ± 9 kJ/mol

Reactant: CNOC(C)(C)N=N
Product: C=N.CC(C)(O)N=N
Barrier: 240 ± 2 kJ/mol

Reactant: C/C=C(/C)N=N.FC[BH-]1C[SH+]1
Product: C/C=C(/C)NNB(CF)CS
Barrier: 86 ± 3 kJ/mol

Reactant: C=CCOC(=C)NN
Product: C=CCCC(=O)NN
Barrier: 98 ± 2 kJ/mol

Reactant: C=CCOC(=C)NN
Product: CC1CO/C(=N\N)C1
Barrier: 187 ± 2 kJ/mol

Reactant: C=CCOC(=C)NN
Product: C=C=C.CC(=O)NN
Barrier: 207 ± 2 kJ/mol

Reactant: C=CCOC(=C)NN
Product: C=CCO/C(C)=N\N
Barrier: 221 ± 2 kJ/mol

Reactant: C=CCOC(=C)NN
Product: C=C1NNCCCO1
Barrier: 375 ± 2 kJ/mol

Reactant: FC1(C=S)COCN1
Product: FC(S)C1=NCOC1
Barrier: 111 ± 2 kJ/mol

Reactant: FC1(C=S)COCN1
Product: F.S=CC1=COCN1
Barrier: 187 ± 2 kJ/mol

Reactant: FC1(C=S)COCN1
Product: F.S=C=C1COCN1
Barrier: 204 ± 2 kJ/mol

Reactant: FC1(C=S)COCN1
Product: C=NC(F)(C=S)CO
Barrier: 281 ± 2 kJ/mol

Reactant: FC1(C=S)COCN1
Product: FC1(C=S)COC=N1.[H][H]
Barrier: 405 ± 2 kJ/mol

Reactant: FC1(C=S)COCN1
Product: COC/N=C(\F)C=S
Barrier: 440 ± 2 kJ/mol

Reactant: CC1(C)N=C1N.NC1C(F)=C1Cl
Product: CC1(C)N=C1N[C@]1(F)[C@@H](Cl)[C@H]1N
Barrier: 167 ± 4 kJ/mol

Reactant: CS/C=C\CC(C)F
Product: C=CC/C=C\SC.F
Barrier: 251 ± 2 kJ/mol

Reactant: CS/C=C\CC(C)F
Product: C.CC(F)/C=C/C=S
Barrier: 292 ± 2 kJ/mol

Reactant: CS/C=C\CC(C)F
Product: C.CC(F)/C=C\C=S
Barrier: 295 ± 2 kJ/mol

Reactant: C/C=C(C)\N=C\C
Product: C=C/C(C)=N\CC
Barrier: 165 ± 2 kJ/mol

Reactant: C/C=C(C)\N=C\C
Product: CC1=N[C@H](C)[C@@H]1C
Barrier: 177 ± 2 kJ/mol

Reactant: C/C=C(C)\N=C\C
Product: C=C/N=C(/C)CC
Barrier: 282 ± 2 kJ/mol

Reactant: C/C=C(C)\N=C\C
Product: C=CN/C(C)=C\C
Barrier: 289 ± 2 kJ/mol

Reactant: C/C=C(C)\N=C\C
Product: CC1=NC(C)CC1
Barrier: 314 ± 2 kJ/mol

Reactant: NC(=O)/C=C/C=[OH+]
Product: [NH2+]=C(O)/C=C/C=O
Barrier: 116 ± 2 kJ/mol

Reactant: NC(=O)/C=C/C=[OH+]
Product: [NH2+]=C1C=CC(O)O1
Barrier: 228 ± 9 kJ/mol

Reactant: NC(=O)/C=C/C=[OH+]
Product: N=C(O)/C=C/C=[OH+]
Barrier: 232 ± 2 kJ/mol

Reactant: NC(=O)/C=C/C=[OH+]
Product: C=CC=[OH+].N=C=O
Barrier: 284 ± 2 kJ/mol

Reactant: NC(=O)/C=C/C=[OH+]
Product: NC(O)/C=C/C#[O+]
Barrier: 345 ± 9 kJ/mol

Reactant: [OH+]=C/C=C\Cl
Product: O=CC[CH+]Cl
Barrier: 243 ± 1 kJ/mol

Reactant: [OH+]=C/C=C\Cl
Product: C#C.[OH+]=CCl
Barrier: 269 ± 1 kJ/mol

Reactant: [OH+]=C/C=C\Cl
Product: C#CC=[OH+].Cl
Barrier: 353 ± 2 kJ/mol

Reactant: [OH+]=C/C=C\Cl
Product: [H][H].[O+]#C/C=C\Cl
Barrier: 378 ± 2 kJ/mol